Reactions found by calculation (electronic energies, gas phase; reactants and products apart; machine-learned potential)

reactant: FC[C:3]1=C[CH:2]1[OH:1]
product: FC/[CH:3]=C/[CH:2]=[O:1]
bonds: broken O1–H4, C2–C3; formed C3–H4
barrier: 33.5 ± 0.4 kcal/mol
reaction energy: -40.0 ± 0.4 kcal/mol

reactant: FCC1=[CH:3][CH:2]1[OH:1]
product: FCC([CH:2]=[O:1])=[CH2:3]
bonds: broken O1–H4, C2–C3; formed C3–H4
barrier: 37.2 ± 0.4 kcal/mol
reaction energy: -41.8 ± 0.4 kcal/mol

reactant: OC1C([CH2:2][F:3])=[CH:1]1
product: O[C@H]1C(=[CH2:2])[C@@H:1]1[F:3]
bonds: broken C2–F3; formed C1–F3
barrier: 68.1 ± 0.4 kcal/mol
reaction energy: -4.7 ± 0.4 kcal/mol

reactant: F[CH2:3]C1=C[CH:2]1[OH:1]
product: F[CH:3]=C1C=[CH:2]1.[OH2:1]
bonds: broken O1–C2, C3–H4; formed O1–H4
barrier: 68.5 ± 0.4 kcal/mol
reaction energy: 23.0 ± 0.4 kcal/mol

reactant: C=[C:1]=NC=[NH:2].CC[SiH:3](C)Cl
product: C=[CH:1]/N=C\[NH:2][Si:3](C)(Cl)CC
bonds: broken Si3–H4; formed C1–H4, N2–Si3
barrier: 22.5 ± 0.7 kcal/mol
reaction energy: -55.7 ± 0.7 kcal/mol

reactant: CC[SiH:3](C)Cl.N=CN=[C:2]=[CH2:1]
product: CC[Si:3](C)(Cl)[CH2:1]/[CH:2]=N/C=N
bonds: broken Si3–H4; formed C1–Si3, C2–H4
barrier: 27.2 ± 0.7 kcal/mol
reaction energy: -43.5 ± 0.7 kcal/mol

reactant: CC[SiH:5](C)Cl.N(=[C:2]=[CH2:1])[CH:3]=[NH:4]
product: CC[Si@@:5](C)(Cl)[NH:4][C@H:3]1N=[C:2]1[CH3:1]
bonds: broken Si5–H6; formed C1–H6, C2–C3, N4–Si5
barrier: 47.7 ± 0.7 kcal/mol
reaction energy: -37.1 ± 0.7 kcal/mol

reactant: C[SiH](Cl)[CH2:3]C.N=CN=[C:2]=[CH2:1]
product: C[Si@@H](Cl)[C@H:3](C)/[C:2](=N/C=N)[CH3:1]
bonds: broken C3–H4; formed C1–H4, C2–C3
barrier: 62.8 ± 0.7 kcal/mol
reaction energy: -36.0 ± 0.7 kcal/mol

reactant: C[N:1]1C([NH2+][BH2-]C(N)=C(Cl)Cl)=C[CH2:2]1
product: C/[N:1]=C(\C=[CH2:2])[NH2+][BH2-]C(N)=C(Cl)Cl
bonds: broken N1–C2
barrier: 39.4 ± 0.9 kcal/mol
reaction energy: -19.9 ± 0.8 kcal/mol

reactant: C[N:1]1CC=C1[NH2+:2][BH2-]C(N)=C(Cl)Cl
product: C[NH+:1]1CC=C1[NH:2][BH2-]C(N)=C(Cl)Cl
bonds: broken N2–H3; formed N1–H3
barrier: 57.4 ± 0.8 kcal/mol
reaction energy: 2.2 ± 0.8 kcal/mol

reactant: C[N:1]1CC=[C:2]1[NH2+:3][BH2-]C(N)=C(Cl)Cl
product: C[NH:1]CC=[C:2]=[NH+:3][BH2-]C(N)=C(Cl)Cl
bonds: broken N1–C2, N3–H4; formed N1–H4
barrier: 57.4 ± 0.8 kcal/mol
reaction energy: 2.5 ± 0.9 kcal/mol

reactant: C[C@H]1[CH2:1][C@H:2]1[S:3]C#[C:4]C(=O)F
product: CC1[CH:1]=[CH:2]1.O=C(F)[CH:4]=C=[S:3]
bonds: broken C1–H5, C2–S3; formed C4–H5
barrier: 53.2 ± 0.7 kcal/mol
reaction energy: 32.3 ± 0.7 kcal/mol

reactant: O=[C:1]=CC=[C:2]1CC1
product: O=[C:1]1C=C[C:2]12CC2
bonds: formed C1–C2
barrier: 28.8 ± 0.3 kcal/mol
reaction energy: -6.1 ± 0.3 kcal/mol

reactant: O=[C:1]=CC=C1[CH2:2][CH2:3]1
product: O=[C:1]1C=CC(=[CH2:3])[CH2:2]1
bonds: broken C2–C3; formed C1–C2
barrier: 37.1 ± 0.3 kcal/mol
reaction energy: -44.5 ± 0.3 kcal/mol

reactant: O=[C:1]=CC=C1C[CH2:2]1
product: O=[CH:1]/C=C\C1=[CH:2]C1
bonds: broken C2–H3; formed C1–H3
barrier: 48.2 ± 0.3 kcal/mol
reaction energy: 14.6 ± 0.3 kcal/mol

reactant: C(=[C:2]=[O:1])[CH:3]=C1C[CH2:4]1
product: C1=[C:2]([OH:1])[CH:3]1C1=[CH:4]C1
bonds: broken C4–H5; formed O1–H5, C2–C3
barrier: 82.1 ± 0.3 kcal/mol
reaction energy: 56.7 ± 0.3 kcal/mol

reactant: CC1=C(Cl)[CH2:1]O[PH:2]1
product: Cc1c(Cl)[cH:1]o[p:2]1.[H:3][H:4]
bonds: broken C1–H3, P2–H4; formed H3–H4
barrier: 41.4 ± 0.5 kcal/mol
reaction energy: 13.7 ± 0.5 kcal/mol

reactant: C[C:1]1=[C:2](Cl)CO[PH:3]1
product: C[C@@H:1]1[C@@:2]2(Cl)CO[P:3]12
bonds: broken P3–H4; formed C1–H4, C2–P3
barrier: 53.0 ± 2.1 kcal/mol
reaction energy: 15.5 ± 0.5 kcal/mol

reactant: CC1=C(Cl)C[O:1][PH:2]1
product: CC1=C(Cl)C[OH+:1][P-:2]1
bonds: broken P2–H3; formed O1–H3
barrier: 65.2 ± 0.5 kcal/mol
reaction energy: 49.2 ± 0.5 kcal/mol

reactant: CC1=[C:1](Cl)[CH2:2][O:3][PH:4]1
product: CC([CH:1](Cl)[CH:2]=[O:3])=[PH:4]
bonds: broken C2–H5, O3–P4; formed C1–H5
barrier: 74.8 ± 0.6 kcal/mol
reaction energy: 20.9 ± 0.5 kcal/mol

reactant: C[C:1]1=[C:2]([Cl:3])CO[PH:4]1
product: C/[C:1](=[C:2]1/CO[PH:4]1)[Cl:3]
bonds: broken C1–P4, C2–Cl3; formed C1–Cl3, C2–P4
barrier: 87.7 ± 0.5 kcal/mol
reaction energy: 18.3 ± 0.5 kcal/mol

reactant: ClC1=[C:2]([CH3:1])[PH:3]OC1
product: ClC1=[C:2]=[P:3]OC1.[CH4:1]
bonds: broken C1–C2, P3–H4; formed C1–H4
barrier: 112.8 ± 0.5 kcal/mol
reaction energy: 58.2 ± 0.5 kcal/mol

reactant: C[CH:1]([SH:2])[O:3]CO.SOC[CH:5]=C=[NH:4]
product: C[CH:1]=[S:2].OC[OH:3].SOC[CH2:5]C#[N:4]
bonds: broken C1–O3, S2–H6, N4–H7; formed O3–H7, H6–C5
barrier: 26.7 ± 0.8 kcal/mol
reaction energy: -9.9 ± 0.8 kcal/mol

reactant: CC(S)OC[OH:1].SOCC=[C:3]=[NH:2]
product: CC(S)OC[O:1]/[C:3](=C\COS)[NH2:2]
bonds: broken O1–H4; formed O1–C3, H4–N2
barrier: 48.3 ± 0.8 kcal/mol
reaction energy: -23.1 ± 0.8 kcal/mol

reactant: S=C([C@]1([SH:3])C[C@H]1Cl)[CH:2]=[O:1]
product: S=C1[C@@]2(C[C@H]2Cl)[S:3][C@@H:2]1[OH:1]
bonds: broken S3–H4; formed O1–H4, C2–S3
barrier: 31.4 ± 2.1 kcal/mol
reaction energy: 2.3 ± 0.6 kcal/mol

reactant: O=CC(=[S:1])[C@:2]1(S)[CH2:3][C@H:4]1Cl
product: O=C/C([SH:1])=[C:2](S)/[CH:3]=[CH:4]/Cl
bonds: broken C2–C4, C3–H5; formed S1–H5
barrier: 33.6 ± 2.1 kcal/mol
reaction energy: -14.2 ± 0.6 kcal/mol

reactant: O=C[C:1]([C@]1([SH:3])C[C@H]1Cl)=[S:2]
product: O=C[C@:1]1([SH:2])[C@@]2(C[C@H]2Cl)[S:3]1
bonds: broken S3–H4; formed C1–S3, S2–H4
barrier: 41.2 ± 0.6 kcal/mol
reaction energy: 4.1 ± 0.6 kcal/mol

reactant: S=[C:2](C=[O:1])[C@:3]1([SH:4])C[C@H]1Cl
product: ClC1C[C:3]1=[S:4].S=[C:2]=C[OH:1]
bonds: broken C2–C3, S4–H5; formed O1–H5
barrier: 59.0 ± 0.7 kcal/mol
reaction energy: 53.6 ± 0.6 kcal/mol

reactant: O=[CH:1][C:2]([C@]1(S)C[C@H]1Cl)=[S:3]
product: S[C@@]1([C:2][SH:3])C[C@H]1Cl.[O+]#[C-:1]
bonds: broken C1–C2, C1–H4; formed S3–H4
barrier: 59.4 ± 0.6 kcal/mol
reaction energy: 41.3 ± 0.6 kcal/mol

reactant: O=CC(=S)[C@]1(S)[CH2:1][C@H:2]1[Cl:3]
product: O=CC(=S)C1(S)[CH:1]=[CH:2]1.[ClH:3]
bonds: broken C1–H4, C2–Cl3; formed Cl3–H4
barrier: 83.7 ± 0.6 kcal/mol
reaction energy: 39.5 ± 0.6 kcal/mol